Calculated barriers for different R in [R]C1=CC(=O)OC1=O with ammonia (addition) (gas phase, no zero-point energy; relative to separate molecules; lowest routes found; from a machine-learned potential, ±3 kJ/mol)

R = formyl: N.O=CC1=CC(=O)OC1=O → NC1(O)C=C(C=O)C(=O)O1

barrier, reaction energy (kJ/mol)
trifluoromethyl: 141, -26
silyl: 149, -17
formyl: 154, -20
vinyl: 153, -12
cyano: 139, -27
propynyl: 153, -13
methylsulfinyl: 143, -23
dimethylamino: 169, 5
oxiranyl: 148, -16